Lowest calculated barriers found (electronic energies, gas phase; products apart; from a machine-learned potential, ±2 kJ/mol)

Reactions of C[C@](O)(F)[C@@H](O)C=O
* CC(=O)F.O/C=C\O, activation energy 170 kJ/mol   ΔE = 61 kJ/mol
* CC(=O)C(O)C=O.F, activation energy 178 kJ/mol   ΔE = 41 kJ/mol  (loss of hydrogen fluoride)
* C/C(O)=C(/O)C=O.F, activation energy 209 kJ/mol   ΔE = 32 kJ/mol  (loss of hydrogen fluoride)
* C=C(O)C(O)C=O.F, activation energy 228 kJ/mol   ΔE = 90 kJ/mol  (loss of hydrogen fluoride)
* C[C@@]1(F)O[C@H](O)[C@@H]1O, activation energy 230 kJ/mol   ΔE = 45 kJ/mol
* C=C(O)F.O/C=C\O, activation energy 253 kJ/mol   ΔE = 166 kJ/mol
* CC(O)(F)C=O.[C-]#[O+].[H][H], activation energy 279 kJ/mol   ΔE = 125 kJ/mol
* C.O=CC(O)C(=O)F, activation energy 374 kJ/mol   ΔE = 42 kJ/mol  (loss of methane)
* C=O.CC(O)(F)C=O, activation energy 468 kJ/mol   ΔE = 103 kJ/mol  (loss of formaldehyde)

Reactions of N#C/C(O)=C(\N)O
* N#C/C(O)=C(\[NH3+])[O-], activation energy 172 kJ/mol   ΔE = 88 kJ/mol  ([1,3] hydrogen shift)
* N=C=C(O)C(=N)O, activation energy 240 kJ/mol   ΔE = 91 kJ/mol  ([1,5] hydrogen shift)
* N#C/C(O)=C(\[NH-])[OH2+], activation energy 287 kJ/mol   ΔE = 253 kJ/mol  ([1,3] hydrogen shift)
* N#CC(O)=C=N.O, activation energy 292 kJ/mol   ΔE = 158 kJ/mol  (loss of water)

Reactions of CC1=CC(Br)C1(C)C
* CC(C)=C(C)/C=C/Br, activation energy 148 kJ/mol   ΔE = -13 kJ/mol  (ring opening)
* CC1(C)C=CC1(C)Br, activation energy 196 kJ/mol   ΔE = 16 kJ/mol  ([1,3] shift of a group)